Easiest reactions found, calculated (electronic energies, gas phase; relative to separate molecules; from a machine-learned potential, ±0.04 eV)

Reactant: C/C=N/OC1CC=C1C
Product: C=C/C(C)=C/O/N=C/C
Barrier: 1.26 eV
Reaction energy: -0.45 eV

Reactant: C/C=N/OC1CC=C1C
Product: C=CNOC1CC=C1C
Barrier: 3.03 eV
Reaction energy: 0.59 eV

Reactant: C=C1C2=NC12.N/C(F)=C/[SiH3]
Product: N[C@@]1(F)[C@H]([SiH3])CC2=C3[C@H]2N31
Barrier: 1.45 eV
Reaction energy: 0.42 eV

Reactant: C/N=C(\F)N=N.C=C(F)OC#N
Product: CN1C(F)=NNCC1(F)OC#N
Barrier: 0.91 eV
Reaction energy: -2.34 eV

Reactant: C/N=C(\F)N=N.C=C(F)OC#N
Product: C=NC(F)(N=N)C(=N)OC(=C)F
Barrier: 1.61 eV
Reaction energy: -0.98 eV

Reactant: C/N=C(\F)N=N.C=C(F)OC#N
Product: C=N[C@@](F)(N=N)[C@@](C)(F)OC#N
Barrier: 1.64 eV
Reaction energy: -1.31 eV

Reactant: C/N=C(\F)N=N.C=C(F)OC#N
Product: C/N=C(F)/N=N\C(C)(F)OC#N
Barrier: 1.74 eV
Reaction energy: -1.12 eV